Calculated reactions, lowest barriers found (gas phase, no zero-point energy; products apart; ±1.3 kJ/mol)

O=C=C[SiH3]

| product | barrier (kJ/mol) | reaction energy (kJ/mol) | kind |
|---|---|---|---|
| O=CC=[SiH2] | 211 | 99 | [1,3] hydrogen shift |
| C#CO[SiH3] | 236 | 79 | [1,3] shift of a group |
| [O+]#CC[SiH2-] | 286 | 174 | [1,2] hydrogen shift |
| O=C=C=[SiH2].[H][H] | 322 | 226 | loss of hydrogen |
| OC1=C[SiH2]1 | 356 | 125 |  |
| OC#C[SiH3] | 379 | 127 |  |

---

O=C=Cc1ccccc1

| product | barrier (kJ/mol) | reaction energy (kJ/mol) | kind |
|---|---|---|---|
| O=C1C=C2C=CC=CC12 | 183 | 146 | ring closure (ring of 4) |